Computed activation energies (electronic energies, gas phase; closed-shell steps only)

**C/C=C/C(C)C[SiH2]NC**

| product | barrier (kcal/mol) |
|---|---|
| C[C@H]1C[SiH2]N(C)[C@@H](C)C1 | 59.6 ± 0.6 |
| CC[C@H]1[C@H](C)C[SiH2]N1C | 62.8 ± 0.6 |
| C/C=C/C(C)C.CN=[SiH2] | 87.7 ± 0.6 |
| CN[Si@H]1C[C@@H](C)C[C@@H]1C | 94.0 ± 0.7 |
| CN[Si@H]1C[C@H](C)C[C@@H]1C | 94.2 ± 0.7 |

* * *

**C=C=C1C[C@H](N)[C@H]1CO**

| product | barrier (kcal/mol) |
|---|---|
| C=C/C(=C/CO)CC=N | 49.5 ± 2.1 |
| C=C=C(CC=N)CCO | 88.5 ± 0.6 |
| C=C=C(C)C(C=N)CO | 89.0 ± 0.6 |

* * *

**CCOC1(Cl)C=C1CC**

| product | barrier (kcal/mol) |
|---|---|
| CCOC1=CC1(Cl)CC | 20.3 ± 0.6 |
| CC=O.CCC1=C(Cl)C1 | 51.5 ± 0.6 |
| CC=O.CCC1C=C1Cl | 54.0 ± 0.7 |
| C/C=C1C=C/1Cl.CCO | 72.7 ± 0.6 |